Calculated reactions (electronic energies, gas phase; products apart; closed-shell steps only; ±0.6 kcal/mol)

C[N:2](/C=[CH:1]/CCl)[CH2:3][CH2:4]Cl → C/[N:2]=C\[CH2:1]CCl.Cl[CH:4]=[CH2:3] (fragmentation): broken N2–C3, C4–H5; formed C1–H5; Ea = 64.5 kcal/mol, ΔE = 22.8 kcal/mol

CN(/C=C/CCl)[CH2:1][CH2:2][Cl:3] → CN(/C=C/CCl)[CH:1]=[CH2:2].[ClH:3] (loss of hydrogen chloride): broken C1–H4, C2–Cl3; formed Cl3–H4; Ea = 65.4 kcal/mol, ΔE = 12.9 kcal/mol